Calculated reactions, lowest barriers found (gas phase, electronic energies; products apart; closed-shell steps only)

reaction, barrier, reaction energy (kJ/mol)
O=c1ccn(C2CCC2)cc1>>C=C.C=Cn1ccc(=O)cc1  288 ± 9  +94 ± 3
O=c1ccn(C2CCC2)cc1>>C1=CCC1.O=C1C=CN=CC1  293 ± 3  +183 ± 3
O=c1ccn(C2CCC2)cc1>>O=C1C=CN=CC1C1CCC1  346 ± 9  +59 ± 3
O=c1ccn(C2CCC2)cc1>>C=C(CC)n1ccc(=O)cc1  349 ± 9  -24 ± 3
O=c1ccn(C2CCC2)cc1>>C#C.O=C=C/C=N/C1CCC1  423 ± 3  +323 ± 3
O=c1ccn(C2CCC2)cc1>>[O-]C1=C=C[N+](C2CCC2)=CC1  445 ± 3  +317 ± 3
C=C(Br)N1B(C)OCC1F>>C=C(Br)N1C=COB1C.F  205 ± 3  +52 ± 3
C=C(Br)N1B(C)OCC1F>>CB(/N=C(\C)Br)O/C=C/F  337 ± 3  +80 ± 3
C=C(Br)N1B(C)OCC1F>>C=C(Br)N1[BH-](C)[O+]=CC1F  367 ± 3  +238 ± 3
C=C(Br)N1B(C)OCC1F>>C=C(Br)[NH+]1B(C)O[CH-]C1F  397 ± 3  +383 ± 3
COCC(N)C(C)(C)C>>C=O.CC(N)C(C)(C)C  374 ± 9  +39 ± 3
C=CCCN(C=O)Cc1ccc(C#N)cc1>>C=CCCN1CC2=CC(C1=O)C(C#N)=CC2  421 ± 5  +258 ± 5